Calculated reaction energies (gas phase, electronic energies; reactants and products apart; closed-shell steps only; from a machine-learned potential)

Reactions of N#CCCN.S
  N=C(S)CCN   energy change -19 ± 2 kJ/mol
  NCC[C]NS   energy change +199 ± 2 kJ/mol

* * *

Reactions of S=C(Cl)[SiH]1C=NC1
  Cl[SiH]1C=NC1.[C-]#[S+]   energy change +33 ± 2 kJ/mol
  Cl[C@@]12C=NC[Si@@H]1S2   energy change -104 ± 2 kJ/mol
  Cl.S=C=[Si]1C=NC1   energy change +150 ± 2 kJ/mol
  S/C(Cl)=[Si]1/C=NC1   energy change +87 ± 2 kJ/mol
  [C-]#[N+]C[SiH2]C(=S)Cl   energy change +2 ± 2 kJ/mol

* * *

Reactions of CC(=S)C1=CC=CC1
  CC(=S)C1=CCC=C1   energy change +10 ± 2 kJ/mol
  CC(S)=C1C=CC=C1   energy change +14 ± 2 kJ/mol
  C=C(S)C1=CC=CC1   energy change +30 ± 2 kJ/mol

* * *

Reactions of CC#CCN.Nc1ccccc1
  CC1=C(CN)[C@H]2C=C[C@]1(N)C=C2   energy change -1 ± 4 kJ/mol

* * *

Reactions of O=C/C=C/CCl.c1ccoc1
  O=C[C@@H]1[C@@H](CCl)[C@@H]2C=C[C@H]1O2   energy change -48 ± 3 kJ/mol
  ClC[C@@H]1C=CO[C@H]2OC=C[C@H]21   energy change -51 ± 3 kJ/mol
  O=C[C@@H](/C=C\Cl)[C@@H]1C=COC1   energy change -13 ± 3 kJ/mol
  O=C=C[C@@H](CCl)[C@H]1CC=CO1   energy change -32 ± 3 kJ/mol
  O=C/C(=C/CCl)C1C=CCO1   energy change -19 ± 3 kJ/mol

* * *

Reactions of C=CN(O)CCN
  NCC/N=C/CO   energy change -154 ± 2 kJ/mol
  C/C=N/O.C=CN   energy change +12 ± 2 kJ/mol
  C=C/N=C/CN.O   energy change -103 ± 2 kJ/mol
  C=CN(O)C=C.N   energy change +58 ± 2 kJ/mol
  C=C=NCCN.O   energy change -69 ± 2 kJ/mol

* * *

Reactions of C=CC/C=C/C=O.c1ccncc1
  C=CC[C@@H]1[C@@H](C=O)[C@@H]2C=C[C@H]1N=C2   energy change -12 ± 4 kJ/mol
  O=C/C=C/C[C@@H]1C[C@@H]2C=C[C@H]1N=C2   energy change -25 ± 4 kJ/mol
  C=CC[C@@H]1C=CO[C@@H]2C=NC=C[C@H]12   energy change +40 ± 4 kJ/mol
  C=CC[C@@H]1C=CO[C@H]2C=CN=C[C@H]21   energy change +26 ± 4 kJ/mol
  C=CC[C@@H]1C2C=CN(C=C2)[C@H]1C=O   energy change +76 ± 4 kJ/mol
  C=CC[C@@H]1C=CO[C@H]2N=CC=C[C@H]21   energy change +14 ± 4 kJ/mol
  C=C/C=C\[C@@H](C=O)[C@H]1C=CN=CC1   energy change +38 ± 4 kJ/mol

* * *

Reactions of C=C(CC)N(C)CCC
  C=CC.CC/C(C)=N\C   energy change +64 ± 3 kJ/mol
  C=C(CC)NC.C=CC   energy change +74 ± 3 kJ/mol
  C=CCC.C=NCCC   energy change +86 ± 3 kJ/mol

* * *

Reactions of C=CC=C.O=C/C=C/C=O
  O=C[C@@H]1CC=CC[C@H]1C=O   energy change -170 ± 2 kJ/mol
  C=CC(C)OC=C=CC=O   energy change +39 ± 2 kJ/mol

* * *

Reactions of C1=CCC=C1.O=C/C=C/c1ccncc1
  O=C/C=C/C1=CC=N[C@@H]2[C@H]1[C@H]1C=C[C@@H]2C1   energy change -4 ± 4 kJ/mol

* * *

Reactions of CC(=O)C/C=C/C=O.O
  CC(=O)C/C=C/C(O)O   energy change -24 ± 2 kJ/mol
  CC(O)(O)C/C=C/C=O   energy change -42 ± 2 kJ/mol

* * *

Reactions of BO.O=C/C=C/O
  O=CC(BO)CO   energy change -102 ± 2 kJ/mol
  O=C/C=C/OBO.[H][H]   energy change -109 ± 2 kJ/mol
  O=C/C(BO)=C/O.[H][H]   energy change -41 ± 2 kJ/mol
  BOC(O)/C=C/O   energy change -15 ± 2 kJ/mol
  OBO/C=C/CO   energy change -193 ± 2 kJ/mol